Calculated reactions, lowest barriers found (gas phase, electronic energies; reactants and products apart; closed-shell steps only)

product, reaction energy, barrier (kcal/mol)

Reactions of C=C[C@H]([C@H](CC)CO)[SiH](C)C
CC[C@@H]1CO[C@H](C)[C@H]1[SiH](C)C	-16 ± 1	51 ± 1
C/C=C/[SiH](C)C.CC/C=C/O	15 ± 1	56 ± 1
C/C=C/C(CC)CO.C=[SiH]C	47 ± 1	60 ± 1
C=CC(CCC)[SiH](C)C.C=O	17 ± 1	91 ± 1  (loss of formaldehyde)
C[C@H]1CC[C@H](CO)[C@@H]1[SiH](C)C	-17 ± 1	92 ± 1
C[C@H]1[C@H](C)[C@@H]([SiH](C)C)[C@H]1CO	-1 ± 1	96 ± 1

Reactions of CO/C(Br)=C/F.NCC(N)CBr
CO[C@](Br)(CF)N[C@@H](CN)CBr	-27 ± 1	59 ± 1  (addition)
CO[C@H](Br)[C@@H](F)[C@H](Br)[C@@H](N)CN	-28 ± 1	61 ± 1  (addition)
CO[C@H](Br)[C@@H](F)[C@](N)(CN)CBr	-31 ± 1	84 ± 1  (addition)

Reactions of CO[C@H](O)[C@@H](O)OC
CO.COC(O)C=O	19 ± 1	48 ± 1  (loss of methanol)
CO[C@@H]1O[C@H]1OC.O	32 ± 1	59 ± 1  (loss of water)
CO/C=C(/O)OC.O	29 ± 1	82 ± 1  (loss of water)
COC(=O)C(O)OC.[H][H]	13 ± 1	89 ± 1  (loss of hydrogen)

Reactions of C=C/C=N\CCF
C/C=C\N=C\CF	-3 ± 1	38 ± 1  ([1,5] hydrogen shift)

Reactions of CC(=N)Cl.COPCS
COP(CS)C(C)(N)Cl	-23 ± 1	33 ± 1  (addition)
CC=N.COP(Cl)CS	-21 ± 1	40 ± 1
COPC(S)C(C)=N.Cl	-3 ± 1	52 ± 1

Reactions of F/C(Cl)=C(/S)Cl
F[C@]1(Cl)S[C@H]1Cl	-1 ± 1	52 ± 2
Cl.FC(Cl)=C=S	25 ± 1	58 ± 1  (loss of hydrogen chloride)
FC(Cl)C(=S)Cl	-7 ± 1	58 ± 1  ([1,3] hydrogen shift)

Reactions of FC1(Cl)C=C1
FC1=CC1Cl	8 ± 1	42 ± 1  ([1,3] shift of a group)
FC1C=C1Cl	2 ± 1	51 ± 1  ([1,3] shift of a group)

Reactions of C[C@H]1N2C[C@@]1(C)OON2
C[C@H]1N([NH+]=O)C[C@@]1(C)[O-]	-21 ± 1	10 ± 2  (ring opening)
C=CC(C)(CN=N)OO	-30 ± 1	54 ± 1